Easiest reactions found, calculated (electronic energies, gas phase; reactants and products apart; closed-shell steps only)

reactant: O=C=C=CNO.S=C1OC1Br
product: O=C=C(/C=N/O)[C@]1(S)O[C@H]1Br
barrier: 3.6 ± 0.8 kcal/mol
reaction energy: -37.7 ± 0.8 kcal/mol

reactant: O=C=C=CNO.S=C1OC1Br
product: O=C=C(/C=[NH+]\[O-])S/C(Br)=C\O
barrier: 10.2 ± 0.8 kcal/mol
reaction energy: -46.9 ± 0.8 kcal/mol

reactant: O=C=C=CNO.S=C1OC1Br
product: O=C(C#CNO)S[C@H]1O[C@@H]1Br
barrier: 33.4 ± 0.9 kcal/mol
reaction energy: -10.7 ± 0.8 kcal/mol

---

reactant: CC(C)C=O.F
product: CC(C)C(O)F
barrier: 32.9 ± 0.4 kcal/mol
reaction energy: -11.5 ± 0.4 kcal/mol

reactant: CC(C)C=O.F
product: CCC.O=CF
barrier: 64.4 ± 0.4 kcal/mol
reaction energy: -1.3 ± 0.4 kcal/mol

---

reactant: NC=O.P
product: NC(O)P
barrier: 49.4 ± 0.3 kcal/mol
reaction energy: 3.8 ± 0.3 kcal/mol

reactant: NC=O.P
product: NCOP
barrier: 64.2 ± 0.3 kcal/mol
reaction energy: -1.9 ± 0.3 kcal/mol

reactant: NC=O.P
product: C=O.NP
barrier: 71.4 ± 0.3 kcal/mol
reaction energy: 16.7 ± 0.3 kcal/mol

reactant: NC=O.P
product: O=CNP.[H][H]
barrier: 79.1 ± 0.3 kcal/mol
reaction energy: 9.2 ± 0.3 kcal/mol

---

reactant: CNC.NC=O
product: CN(C)C=O.N
barrier: 41.7 ± 0.4 kcal/mol
reaction energy: -7.6 ± 0.4 kcal/mol

reactant: CNC.NC=O
product: CNC(N)OC
barrier: 76.5 ± 0.4 kcal/mol
reaction energy: 4.0 ± 0.4 kcal/mol

reactant: CNC.NC=O
product: CNCC(N)O
barrier: 79.7 ± 0.4 kcal/mol
reaction energy: -4.0 ± 0.4 kcal/mol

---

reactant: CCS/C(=C/O)SC
product: C=C.CSC(=S)CO
barrier: 49.5 ± 0.6 kcal/mol
reaction energy: 17.1 ± 0.6 kcal/mol

reactant: CCS/C(=C/O)SC
product: CCSC(C=O)SC
barrier: 55.5 ± 0.6 kcal/mol
reaction energy: -5.1 ± 0.6 kcal/mol

reactant: CCS/C(=C/O)SC
product: C.CCSC(=S)C=O
barrier: 59.6 ± 0.6 kcal/mol
reaction energy: 1.9 ± 0.6 kcal/mol

reactant: CCS/C(=C/O)SC
product: CCC(O)C(=S)SC
barrier: 71.8 ± 2.1 kcal/mol
reaction energy: -12.1 ± 0.6 kcal/mol

---

reactant: C1=CCC=C1.N#Cc1ccco1
product: N#C[C@]12OC=C[C@H]1[C@@H]1C=C[C@H]2C1
barrier: 24.5 ± 0.8 kcal/mol
reaction energy: -14.0 ± 0.8 kcal/mol

reactant: C1=CCC=C1.N#Cc1ccco1
product: C1=CC(/N=C/c2ccco2)C=C1
barrier: 43.6 ± 0.8 kcal/mol
reaction energy: -2.0 ± 0.8 kcal/mol

reactant: C1=CCC=C1.N#Cc1ccco1
product: N=C=C1OC=CC1C1=CCC=C1
barrier: 80.2 ± 0.8 kcal/mol
reaction energy: 22.8 ± 0.8 kcal/mol

reactant: C1=CCC=C1.N#Cc1ccco1
product: N#Cc1cc(C2CC=CC2)co1
barrier: 90.9 ± 0.9 kcal/mol
reaction energy: -20.8 ± 0.8 kcal/mol

reactant: C1=CCC=C1.N#Cc1ccco1
product: N#C[C@H]1OC=C[C@@H]1[C@@H]1C=C=CC1
barrier: 99.9 ± 0.8 kcal/mol
reaction energy: 61.8 ± 2.2 kcal/mol

---

reactant: O=COC(F)(F)F
product: F.O=C(F)F.[C-]#[O+]
barrier: 44.8 ± 0.5 kcal/mol
reaction energy: 9.9 ± 0.5 kcal/mol

reactant: O=COC(F)(F)F
product: O=C(F)F.O=CF
barrier: 47.4 ± 0.5 kcal/mol
reaction energy: 7.7 ± 0.5 kcal/mol

reactant: O=COC(F)(F)F
product: OC(F)(F)F.[C-]#[O+]
barrier: 51.9 ± 0.5 kcal/mol
reaction energy: 0.3 ± 0.5 kcal/mol

reactant: O=COC(F)(F)F
product: FC(F)F.O=C=O
barrier: 99.5 ± 0.5 kcal/mol
reaction energy: -17.7 ± 0.5 kcal/mol

---

reactant: O=CCF.O=[O+][O-]
product: FCC1OOOO1
barrier: 16.1 ± 0.6 kcal/mol
reaction energy: 4.2 ± 0.6 kcal/mol

reactant: O=CCF.O=[O+][O-]
product: O=C(CF)OOO
barrier: 18.1 ± 2.1 kcal/mol
reaction energy: -62.5 ± 0.6 kcal/mol

reactant: O=CCF.O=[O+][O-]
product: O=CC(F)OOO
barrier: 26.6 ± 2.1 kcal/mol
reaction energy: -48.0 ± 0.5 kcal/mol

---

reactant: [SiH4].c1ccc(Oc2ccco2)cc1
product: [SiH3][C@H]1C=C[C@H](Oc2ccccc2)O1
barrier: 35.8 ± 0.9 kcal/mol
reaction energy: -13.8 ± 0.9 kcal/mol

reactant: [SiH4].c1ccc(Oc2ccco2)cc1
product: [SiH3]C1(Oc2ccccc2)C=CCO1
barrier: 39.2 ± 0.9 kcal/mol
reaction energy: -9.9 ± 0.9 kcal/mol

reactant: [SiH4].c1ccc(Oc2ccco2)cc1
product: [SiH3]C1C=CCC(Oc2ccco2)=C1
barrier: 51.3 ± 0.9 kcal/mol
reaction energy: 3.9 ± 0.9 kcal/mol

reactant: [SiH4].c1ccc(Oc2ccco2)cc1
product: [SiH3]Oc1ccccc1.c1ccoc1
barrier: 57.6 ± 0.9 kcal/mol
reaction energy: -36.3 ± 0.9 kcal/mol

---

reactant: ClC1OO1.F/C(S)=C/P
product: O=CCl.O=[SH]/C(F)=C\P
barrier: 5.2 ± 0.7 kcal/mol
reaction energy: -45.0 ± 0.6 kcal/mol

reactant: ClC1OO1.F/C(S)=C/P
product: F/C(S)=C/P.O=C(O)Cl
barrier: 15.6 ± 0.7 kcal/mol
reaction energy: -91.0 ± 0.7 kcal/mol

---

reactant: C=N[C@H](C)[C@H](OC)SNO
product: C=N[C@H](C)[C@@H](S)OC.N=O
barrier: 64.5 ± 0.7 kcal/mol
reaction energy: 20.8 ± 2.1 kcal/mol

---

reactant: CC/C(C)=N/C(O)=C=NC
product: C=C(CC)/N=C(O)\C=N\C
barrier: 23.4 ± 0.7 kcal/mol
reaction energy: -20.8 ± 0.7 kcal/mol

reactant: CC/C(C)=N/C(O)=C=NC
product: C=C(CC)N=C=C=NC.O
barrier: 66.1 ± 0.7 kcal/mol
reaction energy: 30.7 ± 0.7 kcal/mol